Computed reactions, easiest found (gas phase, no zero-point energy; products apart; closed-shell steps only)

reaction, barrier, reaction energy (kJ/mol)
C[SiH2]N1CC[C@](N)(Cl)[C@@H](C)C1>>C[SiH2]N1CCC(=N)C(C)C1.Cl,115 ± 3,74 ± 3
C[SiH2]N1CC[C@](N)(Cl)[C@@H](C)C1>>C[SiH2]N1CC=C(N)C(C)C1.Cl,337 ± 3,90 ± 3
C[SiH2]N1CC[C@](N)(Cl)[C@@H](C)C1>>CCN(CC(C)C(=N)Cl)[SiH2]C,462 ± 3,81 ± 3
C[SiH2]N1CC[C@](N)(Cl)[C@@H](C)C1>>CCCN(C/C=C(\N)Cl)[SiH2]C,533 ± 3,116 ± 3
C=C(C)C(N)SO>>C=C(C)C=N.OS,168 ± 2,79 ± 2
C=C(C)C(N)SO>>CC1(C)C(N)S1=O,181 ± 9,5 ± 2
C=C(C)C(N)SO>>C=C(C)C(N)=S.O,259 ± 2,-72 ± 2
C=C(C)C(N)SO>>CC1CS(=O)C1N,265 ± 9,-8 ± 2
CC[C@H](CN)[C@@H](C)OBCO>>CC[C@H](CN)[C@@H](C)OB(C)O,243 ± 3,-226 ± 3
CC[C@H](CN)[C@@H](C)OBCO>>CC[C@H](CN)[C@@H](C)OBOC,337 ± 3,-132 ± 3
C=C(CF)COC=N>>C=C(CF)CNC=O,165 ± 3,-69 ± 2
C=C(CF)COC=N>>NC1C/C(=C/F)CO1,241 ± 2,-29 ± 2
C=C(CF)COC=N>>C=C1CO[C@H](N)[C@H]1F,289 ± 9,-11 ± 2
C=C(CF)COC=N>>C=C(CO)CF.[C-]#[NH+],326 ± 2,120 ± 2
C#C/C=C(/C)C(F)C(=C)C>>C[C@]12C=C=CC[C@@]1(C)[C@@H]2F,155 ± 3,69 ± 3
C#C/C=C(/C)C(F)C(=C)C>>C[C@@]12C=C=C[C@@](C)(C1)[C@H]2F,235 ± 9,120 ± 3
OC1NO1>>[O-]/[NH+]=C\O,172 ± 1,-31 ± 1
OC1NO1>>NC(=O)O,188 ± 9,-328 ± 1
OC1NO1>>O=CNO,191 ± 1,-81 ± 1
OC1NO1>>NOC=O,204 ± 1,-83 ± 1